Calculated reactions, lowest barriers found (gas phase, no zero-point energy; relative to separate molecules; ±4 kJ/mol)

From C=CSCBr.CC1=[N+](S[O-])COC1=O
* C[C@]12C[C@H](SCBr)OSN1COC2=O, Ea = 74 kJ/mol, energy change -164 kJ/mol  ([4+2] cycloaddition)